[4+2] cycloaddition: 25 computed examples (electronic energies, gas phase; relative to separate molecules; closed-shell steps only)

(barrier; kcal/mol)
- C=CC(=C)OC.[SiH3]c1ccc[nH]1 → COC1=CC[C@H]2C=CN[C@@]2([SiH3])C1: 35.7 ± 0.9
- CN(C)c1ccc[nH]1.O=CO → CN(C)[C@]12C=C[C@H](N1)[C@@H](O)O2: 26.9 ± 0.8
- C#N.Nc1ccc(-c2ccc[nH]2)cc1 → N[C@@]12C=C[C@@](c3ccc[nH]3)(C=C1)C=N2: 41.9 ± 1.0
- C=CC=C.C[Si](C)(C)c1ccc[nH]1 → C=C[C@H]1C[C@H]2C=C[C@]1([Si](C)(C)C)N2: 27.9 ± 1.0
- FC(F)c1ccc[nH]1.c1ccncc1 → FC(F)C1=C[C@H]2[C@H]3C=C[C@H](N=C3)[C@H]2N1: 41.2 ± 1.0
- C=C(O)C=C=O.CC=C=C(C)Br → C/C=C1/C(=O)C=C(O)CC1(C)Br: 23.1 ± 0.8
- c1c[nH]cn1.c1cc[nH]c1 → C1=C[C@@H]2N[C@H]1[C@H]1N=CN[C@H]12: 38.0 ± 0.7
- C=CC(=C)C.N#CCc1ccc[nH]1 → C=C[C@]1(C)C[C@H]2C=C[C@]1(CC#N)N2: 26.7 ± 0.9
- Brc1ccc[nH]1.C#[N+][O-] → [O-][N+]1=C[C@]2(Br)C=C[C@H]1N2: 30.9 ± 0.7
- C#N.[SiH3]c1ccc[nH]1 → [SiH3][C@]12C=C[C@H](C=N1)N2: 37.3 ± 0.6
- Oc1ccccc1.c1cc[nH]c1 → OC1=CC=C[C@H]2[C@@H]1[C@@H]1C=C[C@H]2N1: 42.7 ± 0.8
- Fc1ccc[nH]1.c1ccncc1 → FC1=C[C@H]2[C@H]3C=C[C@H](N=C3)[C@H]2N1: 36.9 ± 0.9
- N#Cc1ccc[nH]1.c1cc[nH]c1 → C1=N[C@H]2C=CN[C@H]2[C@H]2C=CNC=12: 69.0 ± 0.8
- C=P.c1cc[nH]c1 → C1=C[C@H]2N[C@@H]1CP2: 11.3 ± 0.5
- C#[N+][O-].Clc1ccc[nH]1 → [O-][N+]1=C[C@]2(Cl)C=C[C@H]1N2: 31.0 ± 0.6
- C=CC(=C)OC.[SiH3]c1ccc[nH]1 → COC1=CC[C@H]2C=C([SiH3])N[C@H]2C1: 35.9 ± 0.8
- CCc1ccc[nH]1.c1ccncc1 → CC[C@]12NC=C[C@H]1[C@@H]1C=C[C@H]2C=N1: 42.6 ± 0.9
- Oc1ccccc1.c1cc[nH]c1 → OC1=C[C@H]2C=C[C@@H]1[C@@H]1NC=C[C@H]21: 48.5 ± 0.9
- C#N.Clc1ccc(-c2ccc[nH]2)cc1 → Cl[C@@]12C=C[C@@](c3ccc[nH]3)(C=C1)N=C2: 44.8 ± 1.0
- C=P.c1ccc(Oc2ccc[nH]2)cc1 → C1=C[C@H]2CP[C@@H]1C=C2Oc1ccc[nH]1: 19.4 ± 1.0
- c1c[nH]c(C2CCC2)c1.c1ccncc1 → C1=C[C@H]2[C@@H]3C=C[C@@H](C=N3)[C@@]2(C2CCC2)N1: 43.6 ± 1.1
- C#N.CP(C)c1ccc[nH]1 → CP(C)[C@]12C=C[C@H](C=N1)N2: 36.2 ± 0.7
- C=CC=C.COC(=O)c1ccc[nH]1 → COC(=O)[C@]12CC=CC[C@H]1C=CN2: 33.1 ± 0.9
- C=C(O)C=C=O.CC=C=C(C)Br → C/C(Br)=C1/C(=O)C=C(O)CC1C: 22.6 ± 0.8
- Fc1ccc[nH]1.c1ccoc1 → F[C@]12C=C[C@H](N1)[C@H]1OC=C[C@H]12: 33.5 ± 0.8